Isomers by computed energy, kcal/mol (gas phase, electronic energies; best shapes found; machine-learned potential, ±0.8 kcal/mol)

| isomer | energy |
|---|---|
| CC1=CC(C#N)CCC(=O)O1 | 0 |
| CC#CC(C#N)CCC(=O)O | 17 |
| CC1=C=C(C#N)CCC1(O)O | 47 |
| C=C=C1C(=N)C1CCC(=O)O | 61 |

| isomer | energy |
|---|---|
| CN1CCC(=N)C1 | 0 |
| CN(C)CCC#N | 1 |
| CN(C)CC=C=N | 27 |
| CN(C)C1CC1=N | 39 |

| isomer | energy |
|---|---|
| N#CC(C=O)Cc1ccccc1 | 0 |
| N#C/C(=C\O)Cc1ccccc1 | 0 |
| N=C=C(C=O)Cc1ccccc1 | 16 |
| N#CC1=CO[C@@H]2C=CC=C[C@H]2C1 | 23 |

| isomer | energy |
|---|---|
| CC(C)(C)C(C#N)CCC(=O)O | 0 |
| CC(C)(C)C(C#N)CC=C(O)O | 25 |
| CC(C)(C)[C@@H]1[C]N[C@H](C(=O)O)C1 | 40 |

| isomer | energy |
|---|---|
| CC(C)C(C#N)CC(F)(F)F | 0 |
| [C-]#[N+]C(C)(C)CCC(F)(F)F | 17 |
| C[C@@H]1CC(=N)[C@H]1CC(F)(F)F | 18 |
| CC(C)C(=C=N)CC(F)(F)F | 26 |
| C[C@@H]1CN[C][C@H]1CC(F)(F)F | 38 |

| isomer | energy |
|---|---|
| C#C/C(=C(/C)Cl)N(C)C=O | 0 |
| C#C/C(=C(/C)Cl)C(O)N=C | 16 |
| C=C=C(C(=C)Cl)C(O)N=C | 19 |
| C#CC(C=O)(NC)C(=C)Cl | 21 |
| C#C[C@@]1(C(=C)Cl)[C@H](O)N1C | 33 |
| C#C[C-](C(=C)Cl)/[N+](C)=C\O | 43 |